Isomers by computed energy, kJ/mol (electronic energies, gas phase; best shapes found)

C[C@@H]1C=C(S)S[C@H]1F  0
C/C(=C/C(=S)S)CF  49 ± 2
C/C(=C/F)CC(=S)S  52 ± 2
C[C@H](C=C=S)[C@H](F)S  92 ± 2

O=C=NC[C@@]12CS[C@]1(CCl)S2  0
C=C(CN1SC1=O)C(=S)CCl  141 ± 9
S=C(CCl)C12CN=C(OC1)S2  324 ± 9
S/C(=C/Cl)C12CN=C(OC1)S2  337 ± 9